Calculated reaction path (gas phase, no zero-point energy; machine-learned potential, ±0.5 kcal/mol)

C[BH2-]/[NH+]=C/CCO → CBNCCCO ([1,3] hydrogen shift)

Reactant (Å):
C 0.7 0.1 0.1
N -0.2 -0.1 0.9
C 1.4 1.4 -0.2
C 0.6 2.1 -1.3
O -0.7 2.5 -0.9
H 1.0 -0.8 -0.5
H -0.5 0.7 1.4
H 2.4 1.2 -0.5
H 1.3 2.0 0.7
H 1.2 3.1 -1.5
H 0.7 1.5 -2.2
H -1.2 1.7 -1.0
C -0.6 -2.6 0.2
B -1.1 -1.4 1.2
H 0.4 -2.9 0.5
H -1.2 -3.5 0.4
H -0.7 -2.4 -0.8
H -1.0 -1.6 2.4
H -2.2 -1.0 0.9

Transition state (Å), 24 kcal/mol above it:
C 0.9 0.0 -0.1
N 1.2 -0.6 1.1
C 0.9 1.5 -0.3
C -0.1 2.0 -1.3
O -1.4 2.1 -0.8
H 0.9 -0.6 -1.0
H 1.2 0.1 1.8
H 1.9 1.7 -0.7
H 0.8 2.0 0.7
H 0.1 3.0 -1.6
H -0.1 1.3 -2.2
H -1.7 1.2 -0.4
C -0.5 -2.6 0.5
B -0.4 -1.1 0.9
H -0.1 -3.2 1.3
H -1.5 -3.0 0.4
H 0.0 -2.8 -0.4
H -0.9 -0.6 1.9
H -0.9 -0.4 0.0

Product (Å), at -31 kcal/mol:
C -0.6 0.3 -0.1
N -0.6 -0.1 1.3
C 0.5 1.2 -0.4
C 0.5 1.7 -1.9
O -0.7 2.5 -2.1
H -0.5 -0.6 -0.7
H -0.8 0.6 2.0
H 1.5 0.7 -0.2
H 0.5 2.1 0.2
H 1.3 2.3 -2.1
H 0.5 0.8 -2.5
H -1.4 2.0 -2.1
C 0.4 -2.6 1.1
B -0.1 -1.3 1.9
H 1.4 -2.8 1.4
H -0.3 -3.4 1.3
H 0.4 -2.4 -0.0
H -0.2 -1.4 3.1
H -1.6 0.7 -0.3

Bond lengths, start to saddle to product (Å; atoms in order): B14–H19 1.22, 1.25, 3.31; C1–H19 3.26, 1.89, 1.09